Substitution at carbon, calculated (gas phase, no zero-point energy; relative to the pair in contact; products in contact; closed-shell steps only; machine-learned potential, ±0.9 kcal/mol)

(barrier, reaction energy; kcal/mol)
CC(=O)Nc1ccc[nH]1.[Br-]>>Brc1ccc[nH]1.CC(=N)[O-]  89.1  48.9
COc1ccc(-c2ccc[nH]2)cc1.[Br-]>>CBr.[O-]c1ccc(-c2ccc[nH]2)cc1  32.1  23.4
C=[O+]C.FC(F)c1ccc[nH]1>>C=O.CC1C=CC(C(F)F)=[NH+]1  16.9  -28.0
CN(C)c1ccc[nH]1.[Br-]>>CBr.C[N-]c1ccc[nH]1  62.8  59.7
C=[O+]C.FC(F)(F)Oc1ccc[nH]1>>C=O.C[O+](c1ccc[nH]1)C(F)(F)F  18.4  10.9
CC(=O)Cc1ccc[nH]1.C[S-]>>C=C(C)[O-].CSc1ccc[nH]1  62.6  3.5